Easiest computed reactions found for CC#CCC(=O)Cl, by partner (electronic energies, gas phase; relative to separate molecules; products apart, ions in contact; from a machine-learned potential, ±3 kJ/mol)

| partner | products | barrier (kJ/mol) | reaction energy (kJ/mol) |
|---|---|---|---|
| ammonia | CC#CCC(N)=O.Cl | 41 | -51 |
| nitrone | CC#CCC(=O)ON(C)CCl | 41 | -105 |
| diazomethane | CC#CCC1(Cl)CN=NO1 | 51 | -21 |
| acetic acid | CC#CCC(O)(Cl)OC(C)=O | 56 | -14 |
| formonitrile oxide | Cc1oncc1CC(=O)Cl | 63 | -336 |
| dimethylamine | CC#CCC(O)(Cl)N(C)C | 97 | -47 |
| boron trifluoride | CC#CCC(F)(Cl)OB(F)F | 105 | 20 |
| 1-methoxybutadiene | COC1C=CCC(CC(=O)Cl)=C1C | 107 | -221 |
| methyl vinyl ether | COC(C)C(C)=C=CC(=O)Cl | 116 | -108 |
| hydrogen bromide | CC#CCC(O)(Cl)Br | 127 | -6 |
| hydrogen cyanide | CC(=C=CC(=O)Cl)C=N | 136 | -62 |
| methanol | CC#CCC(O)(Cl)OC | 148 | -44 |
| silane | CC#CCC=O.[SiH3]Cl | 149 | -107 |
| N,N-dimethylvinylamine | C=C=C(CC(=O)Cl)C(C)N(C)C | 152 | -89 |
| imidazole | C=C=C(CC(=O)Cl)C1CN=CN1 | 177 | -13 |
| trimethylamine | CC#CC=C=O.C[NH+](C)C.[Cl-] | 177 | 11 |
| vinyl alcohol | C=CO/C(C)=C/CC(=O)Cl | 223 | -121 |